Isomers, calculated energies in kcal/mol (gas phase, no zero-point energy; best shapes found; machine-learned potential)

FCCC(Cl)c1ccco1 < FCC/C=C1/C=CC(Cl)O1 < FCC/C=C1\C=CC(Cl)O1 < O=C/C=C\C=C(/Cl)CCF < F[C@@H]1C[C@@H](Cl)[C@@]12C=CCO2 < C=C=CC(=O)C(Cl)CCF
0.0, 10.8 ± 0.7, 12.3 ± 0.7, 16.0 ± 0.7, 22.4 ± 0.7, 28.1 ± 0.7

CC1=COC(C)(C)C1OC=O < C/C(C=O)=C(\OC=O)C(C)C < CC(C)=C(OC=O)C(C)C=O < CC1(C)OC=C(CC=O)C1O < CC1(C)[C@@H](OC=O)[C@@]1(C)C=O < C=C=COC(C)(C)COC=O
0.0, 6.8 ± 0.5, 9.2 ± 0.5, 13.3 ± 0.4, 15.9 ± 0.5, 42.0 ± 0.5

N#CCF < [C-]#[N+]CF < FC1C=N1 < [CH2-][N+]#CF
0.0, 18.8 ± 0.3, 33.5 ± 0.3, 50.2 ± 0.3

CC(C)(C)CC(O)Cl < CC(C)(C)C(O)CCl < CC(C)(C)C(Cl)CO < CC(CO)C(C)(C)Cl
0.0, 0.7 ± 0.6, 1.7 ± 0.6, 2.5 ± 0.6

CNCN(C)C(C)=N < C=C(N)N(C)CNC < C=C([NH-])[NH+](C)CNC
0.0, 10.8 ± 0.6, 46.0 ± 0.6

CBC(P=O)C(C)(C)N < CBPC(=O)C(C)(C)N < CBC1(C(C)(C)N)OP1
0.0, 10.0 ± 0.6, 17.5 ± 0.6